Lowest calculated barriers found (electronic energies, gas phase; reactants and products apart; from a machine-learned potential, ±0.5 kcal/mol)

Start: BCC(Cl)COC
  BCl.C=CCOC   energy change -1.4 kcal/mol, Ea = 15.2 kcal/mol
  BCOCC(C)Cl   energy change -0.2 kcal/mol, Ea = 43.8 kcal/mol
  B/C=C/COC.Cl   energy change 14.2 kcal/mol, Ea = 49.5 kcal/mol

---

Start: CC1=NCO[C]1.OBCC=S
  Cc1ncoc1[SH+][CH-]CBO   energy change -11.6 kcal/mol, Ea = 29.2 kcal/mol